Calculated relative energies of isomers, kcal/mol (gas phase, no zero-point energy; best shapes found; ±0.5 kcal/mol)

O=C(F)[C@H]1C[C@H]1O  0.0
O=C(F)OC1CC1  0.9
O=CC/C=C(/O)F  8.8
O[C@@]1(F)O[C@@H]2C[C@@H]21  26.0